Calculated relative energies of isomers, kcal/mol (gas phase, electronic energies; best shapes found; from a machine-learned potential)

C/C=N/C(N)C(=O)CC < C/C=C1\O[C@@H](C)N[C@H]1N < C/C=C1\O[C@@H](C)N[C@@H]1N < C=CNC(N)C(=O)CC < C/C=N/[C@@H]1N[C@@]1(O)CC
0.0, 1.9 ± 0.6, 2.5 ± 0.6, 3.8 ± 0.6, 20.4 ± 0.6

O=[N+]([O-])NC/C=C/Cc1ccccc1 < C=CC(Cc1ccccc1)O[N+](=N)[O-] < N=[N+]([O-])OC/C=C/Cc1ccccc1 < O=NONC/C=C/Cc1ccccc1
0.0, 13.3 ± 1.0, 14.3 ± 1.0, 22.1 ± 1.0

CC1=COCCC1=O < C=C/C(O)=C(/C)C=O < CC1=COCC=C1O ≈ CC1=C(O)C=COC1 < C[C@@H]1[C@H]2OC=C[C@@]12O
0.0, 12.7 ± 0.3, 15.4 ± 0.3, 15.4 ± 0.3, 31.8 ± 0.3

O=C1CCC=C1S < C=CC(=S)C(C)=O < C=CC(=S)C(=C)O < C=CC1(S)CC1=O
0.0, 21.8 ± 0.5, 26.6 ± 0.5, 50.9 ± 0.5

COC(C)(C=C=N)[SiH](C)C < COC(C)(C#CN)[SiH](C)C < CO[C@@]1(C)[C@H]([C]N)[Si]1(C)C
0.0, 11.2 ± 0.7, 30.0 ± 0.7

C=C(CCF)CC(C)F < C/C(=C\CF)CC(C)F < C[C@]1(CCF)C[C@H](F)C1 < CC(C)(/C=C/F)CCF
0.0, 0.9 ± 0.6, 4.5 ± 0.6, 4.6 ± 0.6